Calculated reactions and barriers (gas phase, electronic energies; products apart; ±0.6 kcal/mol)

CC[C@](N)(NC)[C@H:1]([NH2:2])[OH:3] → CCC(N)(NC)[CH:1]=[O:3].[NH3:2] (loss of ammonia): broken C1-N2, O3-H4; formed N2-H4; barrier 40.7 kcal/mol, energy change 15.3 kcal/mol

CC[C@:1](N)(NC)[C@H:2](N)[OH:3] → CC[CH:1](N)NC.N[CH:2]=[O:3] (fragmentation): broken C1-C2, O3-H4; formed C1-H4; barrier 86.6 kcal/mol, energy change 5.2 kcal/mol